Calculated relative energies of isomers, kcal/mol (gas phase, electronic energies; best shapes found; ±0.6 kcal/mol)

isomer,energy
C#C/C(N)=C(\O)C(=O)C#N,0.0
C=C=C(N)C(=O)C(=O)C#N,1.1
C#CC(=N)/C(O)=C(\O)C#N,3.9

isomer,energy
O=CNC(Cl)O/C=C\O,0.0
NC(Cl)O/C=C\OC=O,3.1
O/C=C\OC(Cl)/N=C/O,12.2
N=COC(Cl)O/C=C\O,18.6

isomer,energy
CC(C#N)CC(C)(C)Cl,0.0
CC(=C=N)CC(C)(C)Cl,26.6
CC(=C=N)CC(C)CCl,29.8
CC(C)(Cl)CC1(C)C=N1,43.4

isomer,energy
N/N=N/C(=O)NO,0.0
N/N=N/C1(O)NO1,21.8
NNN1ONC1=O,49.2
NNN1ON=C1O,60.9

isomer,energy
C=C1CBN1NC,0.0
C=N[N+]1=C(C)C[BH2-]1,6.4
BC/C(C)=N/N=C,19.4
BCC1=NN(C)C1,35.8
BCC(=C)/N=N\C,38.7

isomer,energy
C=C1C(C)=NN=C2CN12,0.0
C=C1NN=C2CN2C1=C,4.2
[C-]#[N+]NC(=C)C(=C)N=C,6.4
C=C1NN=C=CN=C1C,6.6